Isomers by computed energy, kcal/mol (electronic energies, gas phase; best shapes found; ±0.6 kcal/mol)

isomer,energy
CO[C@@H](C)[C@H]1NCCO1,0.0
COC(C)/C=N/CCO,6.5
COC(C)/C=N\CCO,9.5
C=N[C@@H](OC)[C@H](C)OC,17.9

---

isomer,energy
C[C@@H]1CNC[C@]1(C)Cl,0.0
C[C@@H]1CNC[C@@]1(C)Cl,1.7
C=C(C)C(C)(Cl)CN,10.9
C/C(CN)=C(/C)CCl,15.0
CC1(Cl)CNC1(C)C,15.3